Easiest reactions found, calculated (gas phase, no zero-point energy; reactants and products apart; closed-shell steps only; from a machine-learned potential)

From C=CCP(N)/C(=C/CC)OC
1. C=CC.CC/C=C(\OC)P=N; barrier 184 ± 3 kJ/mol, ΔE 111 ± 3 kJ/mol
2. C=C.C=CCP(N)C(=C)OC; barrier 332 ± 9 kJ/mol, ΔE 94 ± 3 kJ/mol

From C=C(C)C(=C)C(=N)C(N)=O
1. C=C1C(=N)C(=O)NCC1C; barrier 327 ± 3 kJ/mol, ΔE -49 ± 3 kJ/mol
2. C=C1COC(N)C(=N)C1=C; barrier 349 ± 3 kJ/mol, ΔE 79 ± 3 kJ/mol
3. CC1=C2COC(N)(C1)C2=N; barrier 350 ± 3 kJ/mol, ΔE 274 ± 3 kJ/mol
4. C=C(C)C1CNC(=O)C1=N; barrier 359 ± 3 kJ/mol, ΔE -32 ± 3 kJ/mol
5. C=C1C(C(N)=O)=NCC1C; barrier 363 ± 3 kJ/mol, ΔE -65 ± 3 kJ/mol
6. C=C(C)C(=C)C=N.N=C=O; barrier 366 ± 3 kJ/mol, ΔE 79 ± 3 kJ/mol
7. C=C1C2=C(N)OC1(C)CN2; barrier 412 ± 3 kJ/mol, ΔE 278 ± 3 kJ/mol

From O=C1NC(Cl)(Br)C1=O
1. N=C(Cl)C(=O)C(=O)Br; barrier 125 ± 2 kJ/mol, ΔE -6 ± 2 kJ/mol
2. N=C(Br)C(=O)C(=O)Cl; barrier 145 ± 2 kJ/mol, ΔE -6 ± 2 kJ/mol
3. O=C=C([O-])/[NH+]=C(\Cl)Br; barrier 269 ± 9 kJ/mol, ΔE 219 ± 9 kJ/mol
4. O=C1C(O)=NC1(Cl)Br; barrier 271 ± 2 kJ/mol, ΔE 51 ± 2 kJ/mol
5. O=C=NC(Cl)(Br)C=O; barrier 368 ± 2 kJ/mol, ΔE -32 ± 2 kJ/mol

From O=C(O)CCF.O=CCSCF
1. O=C(CCF)OC(O)CSCF; barrier 50 ± 4 kJ/mol, ΔE -54 ± 4 kJ/mol
2. O=C(CSCF)OC(O)CCF; barrier 243 ± 4 kJ/mol, ΔE -41 ± 4 kJ/mol
3. O=C(O)[C@H](CF)[C@H](O)CSCF; barrier 342 ± 4 kJ/mol, ΔE -61 ± 4 kJ/mol

From CC(=C=C(N)CO)CO
1. C/C(=C/C(=N)CO)CO; barrier 226 ± 3 kJ/mol, ΔE -74 ± 3 kJ/mol
2. CC1=C(C(N)CO)OC1; barrier 334 ± 3 kJ/mol, ΔE 1 ± 3 kJ/mol
3. C.N=C(C#CCO)CO; barrier 348 ± 3 kJ/mol, ΔE 72 ± 3 kJ/mol

From CCC(C)(O)OC(=N)OC
1. CCC(C)=O.COC(N)=O; barrier 52 ± 3 kJ/mol, ΔE -40 ± 3 kJ/mol
2. C=C(O)CC.COC(N)=O; barrier 172 ± 3 kJ/mol, ΔE 9 ± 3 kJ/mol
3. CCC(C)(O)OC#N.CO; barrier 309 ± 3 kJ/mol, ΔE 115 ± 3 kJ/mol
4. C=C(CC)OC(=N)OC.O; barrier 332 ± 3 kJ/mol, ΔE 100 ± 3 kJ/mol

From C=CN(C)PC.CC/C=C(/F)Cl
1. C=CN(C)P(C)C(F)(Cl)CCC; barrier 334 ± 4 kJ/mol, ΔE -138 ± 4 kJ/mol

From CC1OC(=O)/C1=C/O
1. CC=C=CO.O=C=O; barrier 178 ± 2 kJ/mol, ΔE 12 ± 1 kJ/mol
2. CC=O.O=C=C=CO; barrier 239 ± 1 kJ/mol, ΔE 146 ± 2 kJ/mol

From CNCCC=N
1. C=CN.C=NC; barrier 175 ± 2 kJ/mol, ΔE 86 ± 2 kJ/mol
2. CNC/C=C/N; barrier 284 ± 2 kJ/mol, ΔE 5 ± 2 kJ/mol
3. CNC/C=C\N; barrier 293 ± 2 kJ/mol, ΔE -4 ± 2 kJ/mol

From C=CSC(=O)C(C)(CN)NS
1. C=CS[C@]1(O)SN[C@@]1(C)CN; barrier 203 ± 3 kJ/mol, ΔE 81 ± 3 kJ/mol
2. C=CS[C@]1(O)N(S)[C@@]1(C)CN; barrier 249 ± 3 kJ/mol, ΔE 127 ± 3 kJ/mol
3. C=CSC(=O)C(C)NS.C=N; barrier 447 ± 3 kJ/mol, ΔE 107 ± 3 kJ/mol

From C=CCSCBr.C=COCBr
1. BrCOCCC/C=C\SCBr; barrier 189 ± 3 kJ/mol, ΔE -105 ± 3 kJ/mol
2. C=CCSC(Br)CCOCBr; barrier 372 ± 3 kJ/mol, ΔE -103 ± 3 kJ/mol

From CC/C(C)=C1\CP1N
1. C=C(P=N)C(C)CC; barrier 199 ± 2 kJ/mol, ΔE -20 ± 2 kJ/mol
2. C=C(CC)C1=PC1.N; barrier 218 ± 2 kJ/mol, ΔE 105 ± 2 kJ/mol
3. C/C=C(C)/C(C)=P\N; barrier 218 ± 3 kJ/mol, ΔE -44 ± 3 kJ/mol
4. C/C=C(C)\C(C)=P/N; barrier 223 ± 3 kJ/mol, ΔE -51 ± 2 kJ/mol